Lowest calculated barriers found (gas phase, no zero-point energy; reactants and products apart; closed-shell steps only; machine-learned potential)

product, barrier, reaction energy (kJ/mol)

C=CN(C)CCO
CC1OCCN1C	176 ± 2	-41 ± 2
C/C=N/C.C=CO	246 ± 2	+50 ± 2
CCN(C)CC=O	250 ± 2	-21 ± 2
C=CN(C)C=C.O	312 ± 2	+29 ± 2  (loss of water)
CN1CCOCC1	333 ± 2	-33 ± 2
CN1CCCC1O	401 ± 2	-79 ± 2
C=CN(C)C.C=O	401 ± 2	+87 ± 2  (loss of formaldehyde)

CC1=CCBO1.NCOCCS
CC1(NCOCCS)CCBO1	262 ± 4	-86 ± 4  (addition)
C[C@@H]1OBC[C@H]1[C@@H](S)COCN	386 ± 4	-83 ± 4  (addition)

C/C(=C/Br)CCC=N
CC1(CBr)CCC=N1	193 ± 2	-77 ± 2
C#N.CC/C(C)=C\Br	427 ± 3	+35 ± 2  (loss of hydrogen cyanide)

CC(S)SC#N.N#CCP
CC(SC#N)SC(=N)CP	205 ± 3	-35 ± 3  (addition)
C[C@@H](S)SC(=N)[C@@H](P)C#N	347 ± 3	-43 ± 3  (addition)

CC/C(=C/O)NCN
C=N.CCC(=N)CO	219 ± 2	+65 ± 2
C=N.CC/C(N)=C/O	249 ± 2	+75 ± 2

C=CC(=C)C1=NNC(C)CS1
C=C/C(C)=C1/[N-]NC(C)C=[S+]1	268 ± 3	+169 ± 9  ([1,5] hydrogen shift)

CN(/C=C/Br)CC(=O)O
C/[N+](=C/CBr)CC(=O)[O-]	118 ± 3	+66 ± 3  ([1,6] hydrogen shift)
C[N+](=C/CBr)/C=C(\[O-])O	162 ± 3	+58 ± 3  ([1,4] hydrogen shift)
CN1CC(=O)OC1CBr	164 ± 3	-35 ± 3
C=C(O)OC(Br)/C=N/C	245 ± 3	+102 ± 3  ([3,3] sigmatropic shift)
CN1CC(=O)OC(Br)C1	288 ± 3	-12 ± 3
C=C(O)O.C=N/C=C/Br	311 ± 3	+168 ± 3

CC(F)C/C=C/OC=N
C#N.CC(F)CCC=O	163 ± 3	-2 ± 3  (loss of hydrogen cyanide)
C#CCC(C)F.NC=O	232 ± 3	+57 ± 3
C/C=C/C=C/OC=N.F	258 ± 3	+39 ± 3  (loss of hydrogen fluoride)
C=CCOC=N.C=CF	275 ± 3	+120 ± 3